Loss of hydrogen cyanide, calculated barrier and reaction energy (gas phase, electronic energies; products apart; closed-shell steps only; from a machine-learned potential, ±0.6 kcal/mol)

barrier, reaction energy in kcal/mol
- C=CC(N)(C=N)C(C)(C)C=N → C#N.C=CC(N)(C=N)C(C)C: 104, 9
- CCCC(F)CC=N → C#N.CCCC(C)F: 103, 7
- C=NN/C(Cl)=C(/C)OC=S → C#N.CC(OC=S)C(=N)Cl: 39, -21
- C=NO/C(C)=C\CC → C#N.CCCC(C)=O: 23, -39
- C=NOC(C)(S)Cl → C#N.CC(O)(S)Cl: 54, -28